Computed reactions, easiest found (gas phase, no zero-point energy; reactants and products apart; closed-shell steps only; machine-learned potential)

# CN1NC=C1Cl.OC1CC(=S)N1

| product | barrier (kcal/mol) | reaction energy (kcal/mol) |
|---|---|---|
| CN1NC[C@@]1(Cl)N1C(=S)C[C@@H]1O | 16.8 ± 0.8 | -27.0 ± 0.8 |
| CN1NC=C1Cl.O.S=C1CC=N1 | 39.5 ± 0.8 | 30.5 ± 0.8 |
| CN1N[C@@H](N2C(=S)C[C@@H]2O)[C@@H]1Cl | 44.7 ± 0.8 | -31.3 ± 0.8 |


# O=C1CC(C(=O)Cl)O1

| product | barrier (kcal/mol) | reaction energy (kcal/mol) |
|---|---|---|
| C=C=O.O=CC(=O)Cl | 53.0 ± 0.6 | 31.8 ± 0.6 |
| Cl.O=C=C1CC(=O)O1 | 55.0 ± 0.6 | 40.1 ± 0.6 |
| O=C=COC(=O)CCl | 86.7 ± 0.6 | 20.8 ± 0.6 |
| O=C(Cl)C1CO1.[C-]#[O+] | 88.6 ± 0.6 | 26.3 ± 0.6 |
| O=C(Cl)C1C=C(O)O1 | 90.3 ± 0.6 | 29.2 ± 0.6 |


# C#CC(=O)C(C)CC

| product | barrier (kcal/mol) | reaction energy (kcal/mol) |
|---|---|---|
| C/C=C/C.C=C=C=O | 53.8 ± 0.3 | 28.9 ± 0.3 |
| C=C=C=O.C=CCC | 55.5 ± 0.3 | 31.4 ± 0.3 |
| CC1CCCC1=C=O | 70.6 ± 0.3 | -26.1 ± 0.3 |


# N/C=C\C=C\C(=O)O

| product | barrier (kcal/mol) | reaction energy (kcal/mol) |
|---|---|---|
| N=C/C=C\CC(=O)O | 30.6 ± 0.6 | 6.1 ± 0.6 |
| C=C/C=C\N.O=C=O | 65.1 ± 0.6 | 0.4 ± 0.6 |
| N/C=C\C=C=C=O.O | 84.2 ± 0.6 | 44.1 ± 0.6 |


# NCC(=O)O/C(O)=C\P

| product | barrier (kcal/mol) | reaction energy (kcal/mol) |
|---|---|---|
| NCC(=O)O.O=C=CP | 18.2 ± 0.6 | 5.2 ± 0.6 |
| NCC=O.O=C(O)C=P | 43.3 ± 0.7 | 10.7 ± 0.6 |


# CC(=O)C/C=C\C1CC1

| product | barrier (kcal/mol) | reaction energy (kcal/mol) |
|---|---|---|
| CC/C=C/C=C/C(C)=O | 59.1 ± 0.4 | -13.4 ± 0.4 |
| C/C=C/C=C\CC(C)=O | 60.9 ± 2.0 | -10.8 ± 0.4 |
| CC/C=C/C=C\C(C)=O | 63.5 ± 0.4 | -11.9 ± 0.4 |